Substituent effects on [R]C(=C)CC[O-] ([1,3] hydrogen shift), calculated (electronic energies, gas phase; lowest routes found)

R = benzyl: C=C(CC[O-])Cc1ccccc1 → C=C([CH-]CO)Cc1ccccc1

| R | barrier (eV) | reaction energy (eV) |
|---|---|---|
| acetoxy | 1.21 ± 0.02 | -0.02 ± 0.02 |
| cyano | 1.25 ± 0.02 | -0.08 ± 0.02 |
| silyl | 1.26 ± 0.02 | -0.02 ± 0.02 |
| fluoro | 1.26 ± 0.02 | +0.07 ± 0.02 |
| trifluoromethoxy | 1.26 ± 0.03 | -0.04 ± 0.03 |
| chloro | 1.27 ± 0.02 | +0.01 ± 0.02 |
| bromo | 1.27 ± 0.02 | -0.02 ± 0.02 |
| 4-cyanophenyl | 1.27 ± 0.04 | +0.18 ± 0.04 |
| phenyl | 1.27 ± 0.02 | +0.20 ± 0.02 |
| trifluoromethyl | 1.28 ± 0.03 | +0.01 ± 0.03 |
| ethynyl | 1.28 ± 0.01 | +0.04 ± 0.01 |
| 4-fluorophenyl | 1.28 ± 0.04 | +0.21 ± 0.04 |
| propynyl | 1.29 ± 0.01 | +0.06 ± 0.01 |
| methoxycarbonyl | 1.30 ± 0.02 | +0.04 ± 0.02 |
| H | 1.30 ± 0.01 | +0.16 ± 0.01 |
| formyl | 1.30 ± 0.01 | -0.01 ± 0.01 |
| carboxy | 1.30 ± 0.02 | +0.03 ± 0.01 |
| tert-butyl | 1.31 ± 0.02 | +0.15 ± 0.02 |
| hydroxy | 1.34 ± 0.01 | +0.21 ± 0.01 |
| methylsulfinyl | 1.34 ± 0.03 | +0.21 ± 0.02 |
| vinyl | 1.36 ± 0.01 | +0.17 ± 0.01 |
| 4-chlorophenyl | 1.37 ± 0.04 | +0.29 ± 0.04 |
| acetyl | 1.37 ± 0.02 | +0.23 ± 0.01 |
| methyl | 1.38 ± 0.01 | +0.26 ± 0.01 |
| cyclopropyl | 1.39 ± 0.02 | +0.27 ± 0.01 |
| methylthio | 1.39 ± 0.02 | +0.18 ± 0.02 |
| dimethylphosphino | 1.39 ± 0.03 | +0.11 ± 0.02 |
| methoxymethyl | 1.40 ± 0.02 | +0.21 ± 0.01 |
| phenoxy | 1.40 ± 0.02 | +0.10 ± 0.02 |
| 2-thienyl | 1.40 ± 0.03 | +0.14 ± 0.03 |
| isopropyl | 1.40 ± 0.02 | +0.24 ± 0.01 |
| 4-methylphenyl | 1.41 ± 0.02 | +0.19 ± 0.02 |
| methoxy | 1.41 ± 0.01 | +0.28 ± 0.01 |
| 2-furyl | 1.41 ± 0.02 | +0.21 ± 0.02 |
| oxiranyl | 1.42 ± 0.01 | +0.35 ± 0.01 |
| fluoromethyl | 1.44 ± 0.02 | +0.30 ± 0.02 |
| ethyl | 1.44 ± 0.01 | +0.26 ± 0.01 |
| isopropenyl | 1.45 ± 0.01 | +0.19 ± 0.02 |
| allyl | 1.46 ± 0.02 | +0.26 ± 0.01 |
| dimethylamino | 1.46 ± 0.03 | +0.31 ± 0.02 |
| difluoromethyl | 1.46 ± 0.03 | +0.24 ± 0.02 |
| chloromethyl | 1.47 ± 0.02 | +0.28 ± 0.02 |
| aminomethyl | 1.49 ± 0.02 | +0.44 ± 0.02 |
| cyanomethyl | 1.49 ± 0.03 | +0.36 ± 0.02 |
| carboxymethyl | 1.49 ± 0.02 | +0.25 ± 0.02 |
| 4-pyridyl | 1.50 ± 0.03 | +0.14 ± 0.04 |
| 2-oxopropyl | 1.53 ± 0.02 | +0.29 ± 0.02 |
| methylsulfonyl | 1.55 ± 0.03 | +0.15 ± 0.03 |
| benzyl | 1.61 ± 0.02 | +0.36 ± 0.02 |
| amino | 1.68 ± 0.02 | +0.70 ± 0.02 |
| hydroxymethyl | 1.70 ± 0.01 | +0.78 ± 0.01 |